Calculated reactions, lowest barriers found (gas phase, no zero-point energy; products apart; closed-shell steps only; machine-learned potential)

O=C(O)CC#CBr
  C=C=CBr.O=C=O   energy change -0.51 ± 0.02 eV, barrier 1.90 ± 0.02 eV
  BrC1=CC1.O=C=O   energy change +0.38 ± 0.02 eV, barrier 2.84 ± 0.02 eV
  Oc1ccc(Br)o1   energy change -0.60 ± 0.02 eV, barrier 3.17 ± 0.02 eV
  CC#CBr.O=C=O   energy change -0.39 ± 0.02 eV, barrier 3.22 ± 0.02 eV
  OC1C=C=C(Br)O1   energy change +2.26 ± 0.02 eV, barrier 3.56 ± 0.02 eV

---

CS(=O)(=O)[C@@H]1CC[C@@H]1Cl
  CS(=O)(O)=C1CCC1Cl   energy change +2.02 ± 0.03 eV, barrier 2.71 ± 0.03 eV
  C=S(=O)(O)C1CCC1Cl   energy change +1.91 ± 0.03 eV, barrier 2.73 ± 0.03 eV
  CS(=O)(=O)C1C=CC1.Cl   energy change +0.97 ± 0.03 eV, barrier 2.81 ± 0.03 eV
  C=C.CS(=O)(=O)/C=C\Cl   energy change +1.33 ± 0.03 eV, barrier 3.02 ± 0.09 eV
  CS1(=O)=CC(Cl)CCO1   energy change +1.35 ± 0.03 eV, barrier 3.54 ± 0.09 eV
  CS1(=O)(O)[C@@H]2C[C@H]1[C@@H]2Cl   energy change +3.10 ± 0.03 eV, barrier 3.64 ± 0.03 eV

---

N[C@@H]1[C@@H]2O[C@@H](O)[C@H]12
  N[C@@H]1[C@H](O)[C@@H]1C=O   energy change -0.88 ± 0.02 eV, barrier 1.61 ± 0.02 eV